Computed reactions, easiest found (gas phase, no zero-point energy; closed-shell steps only; from a machine-learned potential, ±0.03 eV)

C[C@@H]1OC[Si@@H](N)O[C@H]1C
- C[C@@H]1O[SiH](CN)O[C@H]1C: Ea = 2.51 eV, ΔE -0.37 eV
- C=C[C@H](C)OC[Si@@H](N)O: Ea = 2.92 eV, ΔE +0.44 eV
- C[C@@H]1O[Si](C)(N)O[C@H]1C: Ea = 2.98 eV, ΔE -2.21 eV
- C=C[C@H](C)O[Si@H](N)CO: Ea = 3.02 eV, ΔE +0.65 eV
- C[C@@H]1O[Si-](N)C[OH+][C@H]1C: Ea = 3.29 eV, ΔE +3.27 eV
- C/C=C(\C)OC[SiH](N)O: Ea = 3.32 eV, ΔE +0.23 eV
- C/C=C(\C)O[SiH](N)CO: Ea = 3.40 eV, ΔE +0.48 eV
- CCC(C)OC[Si](N)=O: Ea = 3.53 eV, ΔE +0.48 eV